Calculated reactions and barriers (gas phase, electronic energies; products in contact)

C[C@@]1([C@@H]2C[O:2]2)C[OH+:1]1 → C[C@@]1([C@@H]2C[OH+:2]2)C[O:1]1 ([1,4] hydrogen shift): broken O1-H3; formed O2-H3; Ea = 2.9 ± 0.3 kcal/mol, reaction energy 2.0 ± 0.3 kcal/mol

C[C@@:2]1([C@@H]2C[O:3]2)C[OH+:1]1 → C[C@@:2]1(C[OH:1])[C@@H]2C[O+:3]21 (rearrangement): broken O1-C2; formed C2-O3; Ea = 14.3 ± 0.3 kcal/mol, reaction energy 6.2 ± 0.3 kcal/mol

C[C@@]1([C@@H]2C[O:3]2)[CH2:1][OH+:2]1 → C[C@@]1([OH:2])[C@@H]2C[O+:3]2[CH2:1]1 ([1,4] shift of a group): broken C1-O2; formed C1-O3; Ea = 32.0 ± 0.3 kcal/mol, reaction energy -2.8 ± 0.3 kcal/mol


C[CH:3]1[CH2:1][OH+:2]1 → C[CH2:3][CH:1]=[OH+:2] (rearrangement): broken C1-H4, O2-C3; formed C3-H4; Ea = 15.8 ± 0.2 kcal/mol, reaction energy -19.8 ± 0.2 kcal/mol

C1[OH+:1][CH:2]1[CH3:3] → C1[OH+:1][CH2:3][CH2:2]1 (rearrangement): broken O1-C2, C3-H4; formed O1-C3, C2-H4; Ea = 25.4 ± 0.2 kcal/mol, reaction energy -2.7 ± 0.2 kcal/mol

C[CH:3]1[CH2:1][OH+:2]1 → C[C:3]([CH3:1])=[OH+:2] (rearrangement): broken C1-O2, C3-H4; formed C1-H4; Ea = 34.0 ± 0.2 kcal/mol, reaction energy -32.9 ± 0.2 kcal/mol

C1[CH:2]([CH3:1])[OH+:3]1 → C1[CH:2]=[O+:3]1.[CH4:1] (loss of methane): broken C1-C2, O3-H4; formed C1-H4; Ea = 64.9 ± 0.2 kcal/mol, reaction energy 42.2 ± 0.2 kcal/mol


CC(C1(C)C[OH+:1]1)=[O:2] → CC(C1(C)C[O:1]1)=[OH+:2] ([1,4] hydrogen shift): broken O1-H3; formed O2-H3; Ea = 1.6 ± 0.3 kcal/mol, reaction energy -4.0 ± 0.3 kcal/mol


CC1(C[O:3]C)[CH2:1][OH+:2]1 → CC1([OH:2])C[O+:3](C)[CH2:1]1 ([1,4] shift of a group): broken C1-O2; formed C1-O3; Ea = 29.6 ± 0.3 kcal/mol, reaction energy -1.8 ± 0.3 kcal/mol

COC[C:3]1([CH3:4])[CH2:1][OH+:2]1 → COC[C:3]([CH2:1][CH3:4])=[OH+:2] (rearrangement): broken C1-O2, C3-C4; formed C1-C4; Ea = 36.9 ± 0.3 kcal/mol, reaction energy -23.0 ± 0.3 kcal/mol


C[C:3]1(C(F)(F)F)[CH2:1][OH+:2]1 → C[CH:3](C(F)(F)F)[CH:1]=[OH+:2] (rearrangement): broken C1-H4, O2-C3; formed C3-H4; Ea = 19.2 ± 0.6 kcal/mol, reaction energy -20.2 ± 0.6 kcal/mol

C[C:2]1(C(F)(F)F)C[OH+:1]1 → C[C+:2](C[OH:1])C(F)(F)F (ring opening): broken O1-C2; Ea = 19.7 ± 0.6 kcal/mol, reaction energy 10.5 ± 0.6 kcal/mol

C[C:2]1([C:3](F)(F)[F:4])C[OH+:1]1 → C[C:2]1([F:4])C[OH+:1][C:3]1(F)F (rearrangement): broken O1-C2, C3-F4; formed O1-C3, C2-F4; Ea = 29.9 ± 0.6 kcal/mol, reaction energy 4.5 ± 0.6 kcal/mol

CC1([C:2](F)(F)[F:3])C[OH+:1]1 → CC1([C+:2](F)F)C[O:1]1.[FH:3] (loss of hydrogen fluoride): broken O1-H4, C2-F3; formed F3-H4; Ea = 31.9 ± 0.6 kcal/mol, reaction energy 23.4 ± 0.6 kcal/mol

FC(F)(F)[C:3]1([CH3:4])[CH2:1][OH+:2]1 → FC(F)(F)[C:3]([CH2:1][CH3:4])=[OH+:2] (rearrangement): broken C1-O2, C3-C4; formed C1-C4; Ea = 32.2 ± 0.6 kcal/mol, reaction energy -14.7 ± 0.6 kcal/mol

CC1([C:3](F)(F)[F:4])[CH2:1][OH+:2]1 → CC([CH2:1][F:4])([OH:2])[C+:3](F)F (rearrangement): broken C1-O2, C3-F4; formed C1-F4; Ea = 34.6 ± 0.6 kcal/mol, reaction energy 14.2 ± 0.6 kcal/mol


CC1(C(=O)[O:2]C)C[OH+:1]1 → CC1(C(=O)[OH+:2]C)C[O:1]1 ([1,4] hydrogen shift): broken O1-H3; formed O2-H3; Ea = 15.6 ± 0.3 kcal/mol, reaction energy 14.3 ± 0.3 kcal/mol

C[C:2]1([C:3](=O)[O:4]C)C[OH+:1]1 → C[C:2](C[OH:1])([C:3]#[O+])[O:4]C (rearrangement): broken O1-C2, C3-O4; formed C2-O4; Ea = 31.5 ± 0.3 kcal/mol, reaction energy 4.9 ± 0.3 kcal/mol

COC(C1(C)[CH2:1][OH+:2]1)=[O:3] → C/[O+]=C1/C(C)([OH:2])[CH2:1][O:3]1 ([1,4] shift of a group): broken C1-O2; formed C1-O3; Ea = 33.2 ± 0.4 kcal/mol, reaction energy -4.2 ± 0.3 kcal/mol

CC1([C:3](=O)[O:4]C)[CH2:1][OH+:2]1 → CC([CH2:1][O:4]C)([OH:2])[C:3]#[O+] (rearrangement): broken C1-O2, C3-O4; formed C1-O4; Ea = 36.1 ± 0.4 kcal/mol, reaction energy 3.1 ± 0.3 kcal/mol


C[C:2]1(CC[OH:3])C[OH+:1]1 → C[C:2]1(C[OH:1])CC[OH+:3]1 (rearrangement): broken O1-C2; formed C2-O3; Ea = 5.8 ± 0.3 kcal/mol, reaction energy -11.3 ± 0.3 kcal/mol

CC1(CC[OH:3])[CH2:1][OH+:2]1 → CC1([OH:2])CC[OH+:3][CH2:1]1 ([1,5] shift of a group): broken C1-O2; formed C1-O3; Ea = 11.2 ± 0.3 kcal/mol, reaction energy -20.1 ± 0.3 kcal/mol

C[C:2]1(C[CH2:3]O)C[OH+:1]1 → C[CH:2](C[OH:1])C[CH:3]=[OH+] (rearrangement): broken O1-C2, C3-H4; formed C2-H4; Ea = 16.0 ± 0.3 kcal/mol, reaction energy -10.9 ± 0.3 kcal/mol

OCC[C:2]1([CH3:3])C[OH+:1]1 → OCC[C:2](C[OH2+:1])=[CH2:3] (rearrangement): broken O1-C2, C3-H4; formed O1-H4; Ea = 20.2 ± 0.3 kcal/mol, reaction energy -16.9 ± 0.3 kcal/mol